Loss of hydrogen, calculated barrier and reaction energy (electronic energies, gas phase; products apart; closed-shell steps only; machine-learned potential, ±0.5 kcal/mol)

barrier, reaction energy in kcal/mol
C[BH2-]/[O+]=C\CF | CBO/C=C/F.[H][H] | 24.2 | -8.4
C[C@@H](O)[C@](C)(N)S[SiH3] | C[C@H]1O[SiH2]S[C@@]1(C)N.[H][H] | 41.6 | -12.5
[BH3-][NH2+]CP(C)C | BNCP(C)C.[H][H] | 41.7 | 1.2
C[BH2-][NH2+]CCCO | CBNCCCO.[H][H] | 42.5 | -1.8
CC1N/C1=C\CN | CC1N=C1/C=C/N.[H][H] | 58.6 | 18.7
CNCSO | CNC=S=O.[H][H] | 60.8 | 21.3
Cc1cnoc1O | C=C1C=NOC1=O.[H][H] | 67.1 | 30.8
N/C=C(\O)F | N=CC(=O)F.[H][H] | 70.5 | 15.0
CC(O)(P)CO | CC(O)(P)C=O.[H][H] | 93.1 | 25.5
C[C@@H](O)[C@@H](Cl)C#N | CC(=O)C(Cl)C#N.[H][H] | 94.0 | 26.6
C[C@@H]1NCO[Si@H]1N | CC1=NCO[SiH]1N.[H][H] | 100.6 | 21.7
CC1NCOC1(F)F | CC1N=COC1(F)F.[H][H] | 101.3 | 23.5